Isomers by computed energy, kJ/mol (gas phase, no zero-point energy; best shapes found; from a machine-learned potential, ±2 kJ/mol)

isomer,energy
C=CC(/C=C(/C)C=O)=C\C,0
C=CC1=C[C@](C)(C=O)[C@@H]1C,38
C/C=C1\[C@@H](C)[C@]2(C=O)C[C@H]12,61

isomer,energy
C#C/C(C)=N\C(=C)C,0
C#CC(=C)N=C(C)C,0
C#CC1=NC(C)(C)C1,15
C=C(C)N1C(=C)C1=C,85

isomer,energy
FCC1CC=CCOC1,0
O=CC(CF)CC1CC1,17
C=CCCO/C=C/CF,55
FC/C=C/OCC1CC1,79

isomer,energy
CS[C@H]1CCN[C@@H]1C,0
C[C@@H]1SCN(C)[C@@H]1C,6
C=N[C@H](C)[C@H](C)SC,51